Computed reactions, easiest found (gas phase, electronic energies; relative to separate molecules; products apart, ions in contact; closed-shell steps only)

reactant: C=NCOC(N)CC
product: C=NC.CCC(N)=O
barrier: 41.9 ± 0.6 kcal/mol
reaction energy: -10.9 ± 0.6 kcal/mol

reactant: C=NCOC(N)CC
product: C=NCO.CCC=N
barrier: 52.8 ± 0.6 kcal/mol
reaction energy: 16.4 ± 0.6 kcal/mol

reactant: C=NCOC(N)CC
product: C/C=C/N.C=NCO
barrier: 55.9 ± 0.6 kcal/mol
reaction energy: 18.5 ± 0.6 kcal/mol

reactant: C=NCOC(N)CC
product: C=NCN.CCC=O
barrier: 76.5 ± 0.6 kcal/mol
reaction energy: 10.1 ± 0.6 kcal/mol

reactant: C=NCOC(N)CC
product: C[C@H]1CNCO[C@@H]1N
barrier: 93.3 ± 0.6 kcal/mol
reaction energy: -17.9 ± 0.6 kcal/mol

reactant: C=NCOC(N)CC
product: C=NCOC=N.CC
barrier: 101.4 ± 0.6 kcal/mol
reaction energy: 11.6 ± 0.6 kcal/mol

reactant: C=C1OCC=C=C1C(C)C
product: C=C=O.C=CC#CC(C)C
barrier: 31.4 ± 0.4 kcal/mol
reaction energy: -0.4 ± 0.4 kcal/mol

reactant: C=C1OCC=C=C1C(C)C
product: C#CC(=C=C)C(C)C.C=O
barrier: 47.1 ± 0.5 kcal/mol
reaction energy: 21.8 ± 0.4 kcal/mol

reactant: C=C1OCC=C=C1C(C)C
product: CC1=C2C(=CCO1)CC2C
barrier: 61.6 ± 2.0 kcal/mol
reaction energy: -29.7 ± 0.4 kcal/mol

reactant: C=C1OCC=C=C1C(C)C
product: C=C1C#CCCO1.C=CC
barrier: 76.5 ± 0.5 kcal/mol
reaction energy: 39.6 ± 0.4 kcal/mol

reactant: C=NC1OC1=C
product: C=C1C=NCO1
barrier: 18.9 ± 0.4 kcal/mol
reaction energy: -39.1 ± 0.4 kcal/mol

reactant: C=NC1OC1=C
product: O=C1C=NCC1
barrier: 19.9 ± 0.4 kcal/mol
reaction energy: -50.8 ± 0.4 kcal/mol

reactant: C=NC1OC1=C
product: C=NC1CC1=O
barrier: 33.5 ± 2.0 kcal/mol
reaction energy: -3.7 ± 0.4 kcal/mol

reactant: C=NC1OC1=C
product: C=C1CN=CO1
barrier: 56.1 ± 0.4 kcal/mol
reaction energy: -41.2 ± 0.5 kcal/mol

reactant: C=NC1OC1=C
product: C=NC(=C)C=O
barrier: 66.1 ± 0.5 kcal/mol
reaction energy: -27.4 ± 0.4 kcal/mol

reactant: O[C@H]1C[C@]1(S)Cl
product: O=CC[C-]([SH2+])Cl
barrier: 49.2 ± 0.5 kcal/mol
reaction energy: 44.2 ± 0.4 kcal/mol

reactant: O[C@H]1C[C@]1(S)Cl
product: C=C(Cl)C=O.S
barrier: 50.2 ± 0.5 kcal/mol
reaction energy: 0.4 ± 0.4 kcal/mol

reactant: O[C@H]1C[C@]1(S)Cl
product: Cl.OC1CC1=S
barrier: 53.6 ± 0.4 kcal/mol
reaction energy: 25.2 ± 0.4 kcal/mol

reactant: O[C@H]1C[C@]1(S)Cl
product: OC/C=C(\S)Cl
barrier: 63.7 ± 0.4 kcal/mol
reaction energy: -7.0 ± 0.4 kcal/mol

reactant: O[C@H]1C[C@]1(S)Cl
product: CC(O)C(=S)Cl
barrier: 65.3 ± 0.4 kcal/mol
reaction energy: -15.5 ± 0.4 kcal/mol

reactant: O[C@H]1C[C@]1(S)Cl
product: CC(S)(Cl)C=O
barrier: 75.1 ± 0.4 kcal/mol
reaction energy: -19.6 ± 0.4 kcal/mol

reactant: C#CC(=N)N=C=C(C=O)NC
product: CNC(C#N)(C=O)C=C=C=N
barrier: 21.8 ± 0.8 kcal/mol
reaction energy: -12.9 ± 0.8 kcal/mol

reactant: C#CC(=N)N=C=C(C=O)NC
product: C#CC1(N)N=C1C(=C=O)NC
barrier: 65.9 ± 0.8 kcal/mol
reaction energy: 16.4 ± 0.8 kcal/mol

reactant: C=C(C)ON(CF)CN=N
product: CC(C)=O.N=NC/N=C/F
barrier: 27.6 ± 0.8 kcal/mol
reaction energy: -37.5 ± 0.7 kcal/mol

reactant: C=C(C)ON(CF)CN=N
product: CC(C)=O.N=N/C=N/CF
barrier: 30.0 ± 0.7 kcal/mol
reaction energy: -33.2 ± 0.7 kcal/mol

reactant: C=C(C)ON(CF)CN=N
product: CC(C)=O.N=NC/N=C\F
barrier: 32.5 ± 0.7 kcal/mol
reaction energy: -37.7 ± 0.7 kcal/mol

reactant: C=C(C)ON(CF)CN=N
product: C=C(C)ON(C)CF.N#N
barrier: 46.1 ± 0.7 kcal/mol
reaction energy: -58.9 ± 0.7 kcal/mol

reactant: CN(C)[C@H](Br)[C@@H]1CC[C@H](O)C1
product: Br.CN(C)C[C@@H]1C=C[C@H](O)C1
barrier: 66.3 ± 0.8 kcal/mol
reaction energy: 29.1 ± 0.8 kcal/mol

reactant: CN(C)[C@H](Br)[C@@H]1CC[C@H](O)C1
product: C[NH+](C)/C=C1/CCC(O)C1.[Br-]
barrier: 74.2 ± 0.8 kcal/mol
reaction energy: 24.8 ± 0.8 kcal/mol

reactant: CN(C)[C@H](Br)[C@@H]1CC[C@H](O)C1
product: C[C@@H](CCC=O)[C@@H](Br)N(C)C
barrier: 97.4 ± 0.8 kcal/mol
reaction energy: 8.2 ± 0.8 kcal/mol

reactant: CN(C)[C@H](Br)[C@@H]1CC[C@H](O)C1
product: CCC(O)C/C=C(\Br)N(C)C
barrier: 121.6 ± 0.9 kcal/mol
reaction energy: 21.2 ± 0.8 kcal/mol

reactant: C#CC(=N)F.C[C@H]1N[C@@H]1P
product: C=C(P[C@H]1N[C@@H]1C)C(=N)F
barrier: 37.9 ± 2.1 kcal/mol
reaction energy: -48.0 ± 0.7 kcal/mol

reactant: C#CC(=N)F.C[C@H]1N[C@@H]1P
product: NC(F)=C=CC[C@H]1N[C@@H]1P
barrier: 64.1 ± 0.7 kcal/mol
reaction energy: -16.3 ± 0.7 kcal/mol

reactant: C#CC(=N)F.C[C@H]1N[C@@H]1P
product: C#CC(=N)P[C@H]1N[C@@H]1C.F
barrier: 65.1 ± 0.7 kcal/mol
reaction energy: -9.2 ± 0.7 kcal/mol